Calculated reactions, lowest barriers found (gas phase, no zero-point energy; products apart)

Reactant: COC1=C2[C@@H]1[C@@H]2C
Product: COC1=C[C@@H]2C[C@H]12
Reaction energy: -118 ± 1 kJ/mol
Barrier: 151 ± 1 kJ/mol

Reactant: COC1=C2[C@@H]1[C@@H]2C
Product: C/C=C1C=C/1OC
Reaction energy: -66 ± 1 kJ/mol
Barrier: 198 ± 1 kJ/mol

Reactant: COC1=C2[C@@H]1[C@@H]2C
Product: C.CC1C2=C1C2=O
Reaction energy: 29 ± 1 kJ/mol
Barrier: 237 ± 8 kJ/mol

Reactant: C/C=C/CC=C=N
Product: C[C@@H]1C(=N)[C@H]2C[C@@H]12
Reaction energy: 4 ± 2 kJ/mol
Barrier: 146 ± 2 kJ/mol

Reactant: C/C=C/CC=C=N
Product: C/C=C/CCC#N
Reaction energy: -115 ± 2 kJ/mol
Barrier: 275 ± 2 kJ/mol

Reactant: C/C=C/CC=C=N
Product: CC1C=CCC1=N
Reaction energy: -112 ± 2 kJ/mol
Barrier: 281 ± 2 kJ/mol

Reactant: C/C=C/CC=C=N
Product: C=C[C@@H]1C[C@H]1C=N
Reaction energy: -6 ± 2 kJ/mol
Barrier: 301 ± 2 kJ/mol